Easiest reactions found, calculated (gas phase, electronic energies; reactants and products apart; closed-shell steps only)

reaction, barrier, reaction energy (kcal/mol)
BOC(=C)/C(C)=N\C(C)NN>>BOC=C.C=C=NC(C)NN,106.1 ± 0.8,+31.9 ± 0.8
CC[C@]1(CCl)O[C@@H](S)N1C>>CCC1(CCl)OC([S-])[NH+]1C,28.8 ± 0.7,+14.2 ± 0.7
CC[C@]1(CCl)O[C@@H](S)N1C>>C/N=C\S.CCC(=O)CCl,35.9 ± 0.7,+0.2 ± 0.7
CC[C@]1(CCl)O[C@@H](S)N1C>>CC/C(CCl)=N\C.O=CS,37.6 ± 0.7,+0.3 ± 0.7
CC[C@]1(CCl)O[C@@H](S)N1C>>C/N=C/S.CCC(=O)CCl,41.1 ± 0.7,+0.3 ± 0.7
CC[C@]1(CCl)O[C@@H](S)N1C>>CCC(O)(CCl)N(C)C=S,41.5 ± 0.7,-22.4 ± 0.7
N=C(O)C(=O)S.SCC1=C(Br)NO1>>N=C(O)[C@](O)(S)[C@@]1(CS)ON=C1Br,23.9 ± 0.9,-23.4 ± 0.9
N=C(O)C(=O)S.SCC1=C(Br)NO1>>N=C(O[C@]1(CS)ON[C@H]1Br)C(=O)S,31.6 ± 0.9,-23.8 ± 0.9
NC=C=NCF.O=C=C1NC1=O>>NC(C#[N+]CF)C(=O)C1=C([O-])N1,8.3 ± 0.8,-8.0 ± 0.8
CC#CC1(SC)BOC=C1>>C=C=C1[C@H]2COB[C@@]12SC,65.9 ± 0.7,+15.7 ± 0.7
Br[C@H]1C[C@@H]2CN(C1)O2>>C=NCC(Br)CC=O,35.6 ± 2.1,-36.7 ± 0.6